Calculated reactions, lowest barriers found (gas phase, electronic energies; machine-learned potential, ±0.03 eV)

Reactions of C/N=C(/F)[C@@]12S[C@@H]1C[C@H]2C

| product | barrier (eV) | reaction energy (eV) | kind |
|---|---|---|---|
| C=N/C(F)=C1/[C@H](C)C[C@H]1S | 1.78 | 0.20 |  |